Addition: 6 computed examples (electronic energies, gas phase; relative to separate molecules; closed-shell steps only; machine-learned potential, ±0.8 kcal/mol)

(barrier; kcal/mol)
- C=CO.N#CCc1ccc(N)cc1 → N=C(CC=O)Cc1ccc(N)cc1: 25.7
- C=COC.CC(=O)OCC#N → C=C(OCC#N)OC(C)OC: 37.2
- C=C(C)CC#N.c1ccoc1 → C=C(CC#N)CC1CC=CO1: 43.4
- C=CC(=C)OC.CCCC#N → C=CC(CN=C=CCC)OC: 60.2
- F.N#CCCc1ccccc1 → N#CCCC1=CC=CCC1F: 66.5
- F.N#CCc1ccc(C#N)cc1 → N#CCC1=C[C@@H](F)[C@H](C#N)C=C1: 67.8